Computed barriers for different R in [R]C1CCN=N1 ([1,2] hydrogen shift) (gas phase, electronic energies; closed-shell steps only; lowest routes found; ±0.6 kcal/mol)

R = methoxymethyl: COCC1CCN=N1 → COCC1CC=[NH+][N-]1

barrier, kcal/mol
Cc1ccc(C2CCN=N2)cc1 → Cc1ccc(C2CC=[NH+][N-]2)cc1: 67
FC(F)(F)OC1CCN=N1 → FC(F)(F)OC1CC=[NH+][N-]1: 64
COCC1CCN=N1 → COCC1CC=[NH+][N-]1: 71
CCC1CCN=N1 → CCC1CC=[NH+][N-]1: 68
CC(C)C1CCN=N1 → CC(C)C1CC=[NH+][N-]1: 68
CN(C)C1CCN=N1 → CN(C)C1CC=[NH+][N-]1: 67
FC1CCN=N1 → FC1CC=[NH+][N-]1: 63
Clc1ccc(C2CCN=N2)cc1 → Clc1ccc(C2CC=[NH+][N-]2)cc1: 67
FC(F)C1CCN=N1 → FC(F)C1CC=[NH+][N-]1: 66
OC1CCN=N1 → OC1CC=[NH+][N-]1: 64
FCC1CCN=N1 → FCC1CC=[NH+][N-]1: 67
Nc1ccc(C2CCN=N2)cc1 → Nc1ccc(C2CC=[NH+][N-]2)cc1: 68
Fc1ccc(C2CCN=N2)cc1 → Fc1ccc(C2CC=[NH+][N-]2)cc1: 67
FC(F)(F)C1CCN=N1 → FC(F)(F)C1CC=[NH+][N-]1: 66
N#Cc1ccc(C2CCN=N2)cc1 → N#Cc1ccc(C2CC=[NH+][N-]2)cc1: 67